Lowest calculated barriers found (gas phase, no zero-point energy; products apart)

# C=C(C)C(F)(CC(O)=S)OC
→ C=C(C)C(F)(CC(=O)S)OC: ΔE -2.3 ± 0.8 kcal/mol, barrier 33.8 ± 0.8 kcal/mol
→ C=C(O)SC/C(C)=C(/F)OC: ΔE 17.7 ± 0.8 kcal/mol, barrier 40.8 ± 0.8 kcal/mol
→ COC1(F)CC(=S)OC1(C)C: ΔE -13.5 ± 0.8 kcal/mol, barrier 53.6 ± 0.8 kcal/mol
→ C=O.CC(C)=C(F)CC(O)=S: ΔE 16.1 ± 0.8 kcal/mol, barrier 54.0 ± 0.8 kcal/mol
→ C=C(C)C(F)(/C=C(\O)S)OC: ΔE 12.4 ± 0.8 kcal/mol, barrier 60.2 ± 0.8 kcal/mol
→ COC1(F)C=C(O)SC1(C)C: ΔE -5.9 ± 0.8 kcal/mol, barrier 65.1 ± 0.8 kcal/mol
→ CO[C@]1(F)CC(=S)OC[C@H]1C: ΔE -6.8 ± 0.8 kcal/mol, barrier 68.5 ± 0.8 kcal/mol


# NC/N=C1\CC1(CO)SS
→ [NH3+]C[N-]C1=CC1(CO)SS: ΔE 41.3 ± 0.8 kcal/mol, barrier 48.8 ± 0.7 kcal/mol
→ NC/N=C(\CS)C(=S)CO: ΔE -17.1 ± 0.7 kcal/mol, barrier 60.8 ± 2.2 kcal/mol
→ C=N.N=C1CC1(CO)SS: ΔE 21.2 ± 0.7 kcal/mol, barrier 61.0 ± 0.8 kcal/mol
→ C=O.NC/N=C1\CC1SS: ΔE 23.1 ± 0.7 kcal/mol, barrier 92.1 ± 0.7 kcal/mol


# C=C(O)/C(N)=C/Cl
→ C=C([O-])C(=[NH2+])CCl: ΔE 15.1 ± 0.5 kcal/mol, barrier 38.2 ± 0.5 kcal/mol
→ NC1=C(O)CC1Cl: ΔE 8.0 ± 0.5 kcal/mol, barrier 38.7 ± 0.5 kcal/mol
→ [NH3+]C1=C([O-])CC1Cl: ΔE 31.6 ± 0.5 kcal/mol, barrier 69.2 ± 0.5 kcal/mol